Partners for N#CC[N+](=O)[O-]: lowest calculated barriers found (gas phase, electronic energies; reactants and products apart; ±2 kJ/mol)

| partner | products | barrier (kJ/mol) | reaction energy (kJ/mol) |
|---|---|---|---|
| dimethylborane | CB(C)O[NH+]([O-])CC#N | 75 | -153 |
| hydroxyborane | N#CC[NH+]([O-])OBO | 120 | -146 |
| water | N#C/C=[N+](/[O-])O.O | 129 | 34 |
| hydrogen cyanide | N#C/C=[N+](/[O-])OC=N | 157 | 16 |
| ethanol | CCO[N+]([O-])(O)CC#N | 180 | 112 |